Computed reactions, easiest found (gas phase, no zero-point energy; reactants and products apart; closed-shell steps only; from a machine-learned potential, ±0.6 kcal/mol)

CC/C(=C\C(C)(C)C)CO
- C.C/C=C(/C=C(C)C)CO: ΔE 16.4 kcal/mol   Ea = 82.0 kcal/mol


C/C=N/N.C=CC1NC1=C
- C=C[C@@H]1N[C@@]1(C)[C@@H](C)N=N: ΔE -29.9 kcal/mol   Ea = 38.3 kcal/mol


C=CO.N#CCC(=O)Cl
- N#CCC(O)(Cl)CC=O: ΔE -22.5 kcal/mol   Ea = 15.3 kcal/mol
- C=COC(=O)CC#N.Cl: ΔE -9.6 kcal/mol   Ea = 25.1 kcal/mol
- N#CCC(=O)CC(O)Cl: ΔE -23.3 kcal/mol   Ea = 27.2 kcal/mol
- CC(O)O/C(Cl)=C/C#N: ΔE -8.9 kcal/mol   Ea = 27.5 kcal/mol
- O=C(Cl)C=C=NCCO: ΔE -1.3 kcal/mol   Ea = 44.3 kcal/mol
- N#CCC(=O)C(O)CCl: ΔE -20.5 kcal/mol   Ea = 44.9 kcal/mol